Isomers by computed energy, kcal/mol (electronic energies, gas phase; best shapes found)

CC(=O)OC(C)C(C)=O < CC(=O)OC(C)CC=O < CC(=O)O/C(C)=C\CO < CC(=O)O[C@@H](C)[C@H]1CO1
0.0, 5.3 ± 0.4, 16.1 ± 0.4, 27.6 ± 0.4

CC(=O)OC(CF)CCN < C[C@@H]1O[C@H](CN)[C@@H](CF)O1 < C=C(O)OC(CF)CCN
0.0, 16.9 ± 0.7, 27.6 ± 0.7

C=C(C)CC(F)OC(C)=O < CC(=O)[C@@]1(C)CO[C@H](F)C1 < CC1=C[C@@H](F)O[C@@](C)(O)C1 < CC1=C[C@@H](F)O[C@](C)(O)C1 < C=C(C)CC(F)OC(=C)O
0.0, 0.8 ± 0.7, 1.0 ± 0.7, 3.5 ± 0.7, 25.9 ± 0.7

CC1(Br)CCC=C1C=S < CC1=C(C(S)Br)C=CC1 < C=C1CCC=C1C(S)Br < C=C1CCC[C@@]12S[C@@H]2Br
0.0, 3.6 ± 0.6, 6.7 ± 0.6, 7.2 ± 0.7

CC1NC(=O)CCO1 < CC(=O)OCCC=N < CC1OCCC(=N)O1 < C=COCCC(N)=O < CC(O)OCCC#N < C=CC(=N)OC(C)O < CC1OCC=C(N)O1 < CCOC(C)OC#N < CC(O)OCC=C=N
0.0, 9.8 ± 0.6, 14.6 ± 0.6, 15.3 ± 0.6, 17.9 ± 0.6, 19.5 ± 0.6, 20.8 ± 0.6, 32.7 ± 0.6, 43.9 ± 0.6

CC(=O)CC(C)C(C)=O < C=C(C)C(C)OC(C)=O < C/C=C(\C)COC(C)=O < C=C1C[C@@](C)(O)O[C@@H]1C < C=C1C[C@@](C)(O)O[C@H]1C < C=C1OC[C@@H](C)[C@H](C)O1 < C=C1CO[C@@H](C)O[C@@H]1C < C=C(O)OC(C)C(=C)C
0.0, 5.1 ± 0.4, 6.8 ± 0.4, 11.4 ± 0.4, 12.0 ± 0.4, 23.7 ± 0.4, 25.3 ± 0.4, 31.6 ± 0.4

C[C@@H]1SC=[N+]([O-])[C@@H]1C < C[C@@H]1S/C(=N/O)[C@@H]1C < C[C@@H]1CCS[C@@H]1N=O < C=CC(C)S/C=N/O < C[C@@H]1[C@H](C)S[C@@H]1N=O < C[C@H]([S-])[C@@H](C)C=[N+]=O
0.0, 0.7 ± 0.6, 4.3 ± 0.6, 10.6 ± 0.6, 19.4 ± 0.6, 45.4 ± 2.1

COC(C)NC(C)=O < COC(C)/N=C(\C)O < C=C(O)NC(C)OC
0.0, 14.2 ± 0.6, 25.7 ± 0.6

O=CNCCO < NCCOC=O < OC1NCCO1
0.0, 4.0 ± 0.4, 10.3 ± 0.4

CC(=O)OC(C)C(F)(F)F < CC(=O)OC(F)(F)C(C)F < C=C(O)OC(C)C(F)(F)F
0.0, 6.9 ± 0.7, 28.1 ± 0.7